[1,5] hydrogen shift, calculated (electronic energies, gas phase; closed-shell steps only; ±0.6 kcal/mol)

barrier, reaction energy in kcal/mol
C=NC1=NC(C)=CC1>>C=NC1=CCC(C)=N1  32  0
C=CC(=O)/C(C)=N\CC>>C=C/C(O)=C(C)/N=C/C  35  -5
C=NC#CC(N)=C=N>>C=NC=C=C(N)C#N  36  -29
C/C(CS)=C(\[SiH3])CN>>C/C(=C\S)[C-]([SiH3])C[NH3+]  42  41
C[SiH](C)CC/C(C#N)=C/O>>C[SiH](C)CCC(=C=N)C=O  44  16
C#C/N=C(\C)NC>>C=C=NC(=C)NC  52  3
N=C1CCC2=C1N2>>NC1=C2N=C2CC1  53  -4
N=C=NC1=C(Br)CC1>>N#C/N=C1/CCC1Br  54  -7
C=C=C1OSNC=C1OC>>C#CC1=C(OC)CNSO1  72  3
C/C(C#N)=C1\CC1S>>CC(=C=N)C1=C(S)C1  73  35